Loss of acetaldehyde, calculated reaction energy and barrier (gas phase, electronic energies; products apart; closed-shell steps only; from a machine-learned potential, ±3 kJ/mol)

reaction energy, barrier in kJ/mol
- CC(OF)[Si](C)(C)CN → CC=O.C[Si](C)(F)CN: -456, 33
- C[C@H](O)[C@@H](N)N=N → CC=O.N/C=N/N: 33, 133
- C=C(C)C(F)(F)OC(C)O → C=C(C)C(O)(F)F.CC=O: 50, 201
- C=N[C@H](C)[C@@H](C)O → C/C=N/C.CC=O: 56, 207
- CC(=O)[SiH](N)O → CC=O.[NH2+]=[Si-]O: 125, 234
- CN=C=C(N)C(C)O → CC=O.CN=C=CN: 74, 274
- CC(=O)OC1=CCSC1 → CC=O.[O-]C1=CC[S+]=C1: 233, 301
- CON([C@@H](C)CN)[C@H](C)O → CC=O.CONC(C)CN: 61, 308
- C=C(C)C(CC)(CC)C(C)=O → C=C(C)/C(=C/C)CC.CC=O: 96, 328
- CC(=S)C(O)CC=O → CC(=S)C=O.CC=O: 65, 386
- CCC[C@](CO)(SC)[C@H](C)O → CC=O.CCCC(CO)SC: 63, 396
- CO[C@H](O)[C@@](O)([SiH3])C(C)=O → CC=O.COC(O)C(=O)[SiH3]: 102, 432